Lowest calculated barriers found (gas phase, electronic energies; products apart; closed-shell steps only; from a machine-learned potential)

reaction, barrier, reaction energy (kcal/mol)
CO[C@H]1[C@H]2CCN[C@H]21>>COC1C=CCNC1  70.0 ± 2.1  -12.5 ± 0.6
CC1(C)CNC(N)S1>>CC(C)(S)CNC=N  26.4 ± 0.6  +4.9 ± 0.6
CC1(C)CNC(N)S1>>CC(C)(S)C/N=C\N  32.9 ± 0.6  +4.4 ± 0.6
CC1(C)CNC(N)S1>>CC1(C)CN=CS1.N  56.0 ± 0.6  +6.2 ± 0.6
CC1(C)CNC(N)S1>>CC(C)(CN)SC=N  57.7 ± 0.6  +11.4 ± 0.6
CC1(C)CNC(N)S1>>C=C(C)CNC(N)S  67.7 ± 0.6  +20.5 ± 0.6
C/C=C/C(C)C=S>>C=C[C@H]1[C@H](C)[C@H]1S  38.0 ± 0.5  +7.6 ± 0.5
C/C=C/C(C)C=S>>C=C[C@H]1[C@H](C)[C@@H]1S  47.1 ± 0.5  +7.9 ± 0.5
C/C=C/C(C)C=S>>C[C@H]1[C@@H]2S[C@@H](C)[C@H]12  47.3 ± 2.1  +6.9 ± 0.5
C/C=C/C(C)C=S>>CC1=CSC(C)C1  54.7 ± 0.6  -21.4 ± 0.5
CO[C@H](C)C#C[C@@H](C)O>>C=O.CC=C=CC(C)O  47.6 ± 0.4  +8.7 ± 0.4
CO[C@H](C)C#C[C@@H](C)O>>C=CC#CC(C)OC.O  70.2 ± 0.4  +11.2 ± 0.4
CO[C@H](C)C#C[C@@H](C)O>>CO[C@H](C)/C=C1/O[C@@H]1C  77.8 ± 0.4  +2.7 ± 0.4
CO[C@H](C)C#C[C@@H](C)O>>C#CC(C)OC.CC=O  80.2 ± 0.4  +15.3 ± 0.4
Cc1ccc(-c2cc(CO)[nH]n2)cc1>>Cc1ccc(C2=CC(CO)N=N2)cc1  56.6 ± 1.0  +26.8 ± 1.0
Cc1ccc(-c2cc(CO)[nH]n2)cc1>>C=O.Cc1ccc(-c2cc[nH]n2)cc1  90.2 ± 1.0  +20.7 ± 1.0
C[SiH2][C@]1(C(N)=S)C[C@H]1O>>C[SiH2]/C(CC=O)=C(\N)S  14.0 ± 0.6  +1.1 ± 0.6
C[SiH2][C@]1(C(N)=S)C[C@H]1O>>C[SiH2]/C(CC=O)=C(/N)S  34.1 ± 0.6  -0.7 ± 0.6
C[SiH2][C@]1(C(N)=S)C[C@H]1O>>C[SiH2][C@]1(C(=N)S)C[C@H]1O  40.2 ± 0.6  +12.6 ± 0.6
C[SiH2][C@]1(C(N)=S)C[C@H]1O>>C=C(C(N)=S)C(O)[SiH2]C  46.6 ± 0.7  -0.4 ± 0.6
C[SiH2][C@]1(C(N)=S)C[C@H]1O>>C[SiH2][C@]12C[C@H]1O[C@]2(N)S  49.4 ± 0.6  +29.3 ± 0.6
C[SiH2][C@]1(C(N)=S)C[C@H]1O>>C[SiH2]C/C(=C\O)C(N)=S  57.9 ± 2.1  -9.7 ± 0.6
CC1=COC(N)N1>>C/C(N)=C/OC=N  45.5 ± 0.5  +3.6 ± 0.5
CC1=COC(N)N1>>Cc1cocn1.N  49.8 ± 0.5  -5.4 ± 0.5
CC1=COC(N)N1>>CC(C=O)/N=C/N  71.3 ± 0.5  -3.9 ± 0.5
c1cc(C2CC2)n[nH]1>>c1cc(C2CC2)[nH]n1  49.7 ± 0.6  +0.8 ± 0.6
c1cc(C2CC2)n[nH]1>>C/C=C/c1cc[nH]n1  63.7 ± 2.1  -9.6 ± 0.6
c1cc(C2CC2)n[nH]1>>C=CCc1cc[nH]n1  64.6 ± 2.1  -4.6 ± 0.6
c1cc(C2CC2)n[nH]1>>C=C/C=C1/C=CNN1  77.1 ± 0.6  +22.3 ± 0.6
c1cc(C2CC2)n[nH]1>>[C-]1=CC(C2CC2)=N[NH2+]1  86.9 ± 0.6  +67.7 ± 0.6
c1cc(C2CC2)n[nH]1>>CC/C=C1/C=CN=N1  113.7 ± 0.8  +14.8 ± 0.6
c1cc(C2CC2)n[nH]1>>CC/C=C1\C=CN=N1  114.7 ± 0.6  +14.8 ± 0.6
Nc1cc[nH]n1>>Nc1ccn[nH]1  48.9 ± 0.4  +2.6 ± 0.4
Nc1cc[nH]n1>>NC1=CCN=N1  51.5 ± 0.4  +24.5 ± 0.4
Nc1cc[nH]n1>>N=c1cc[nH][nH]1  65.9 ± 0.4  +22.2 ± 0.4
Nc1cc[nH]n1>>NC1=N[NH2+][C-]=C1  84.1 ± 0.4  +62.0 ± 0.4
Nc1cc[nH]n1>>N=C1CC=[NH+][N-]1  93.0 ± 0.4  +36.2 ± 0.4
CC(C)(C)c1cc(CC(=O)O)n[nH]1>>Cc1cc(C(C)(C)C)[nH]n1.O=C=O  75.8 ± 0.9  -5.4 ± 0.9
CCC(=O)/C=C(/C)CF>>CC/C(O)=C/C(C)=C/F  33.3 ± 0.6  +8.9 ± 0.6
CCC(=O)/C=C(/C)CF>>C=C.CC(C=C=O)CF  71.1 ± 0.6  +34.7 ± 0.6
CCC(=O)/C=C(/C)CF>>C/C=C(O)/C=C(/C)CF  71.8 ± 0.6  +11.9 ± 0.6
CCC(=O)/C=C(/C)CF>>C=C(C)C(F)C(=O)CC  73.4 ± 0.6  +1.8 ± 0.6
CCC(=O)/C=C(/C)CF>>C[C@H]1C(=O)[C@H]1[C@H](C)CF  76.0 ± 2.1  +27.1 ± 0.6
CCC(=O)/C=C(/C)CF>>C/C(C=C=O)=C\F.CC  83.5 ± 0.6  +28.0 ± 0.6
c1cc(C2CC2)[nH]n1>>c1cc(C2CC2)n[nH]1  49.0 ± 0.6  -0.8 ± 0.6
c1cc(C2CC2)[nH]n1>>C1=CC(C2CC2)N=N1  55.8 ± 0.6  +29.2 ± 0.6
c1cc(C2CC2)[nH]n1>>[c-]1cc(C2CC2)[nH][nH+]1  81.3 ± 0.6  +49.3 ± 0.6
c1cc(C2CC2)[nH]n1>>N=C=CC(=N)C1CC1  90.8 ± 0.6  +22.9 ± 0.6
c1cc(C2CC2)[nH]n1>>C1=C[C@@]2(NN1)[C@H]1C[C@H]12  108.1 ± 0.6  +59.2 ± 0.6
c1cc(C2CC2)[nH]n1>>C1=CC(=C2CC2)NN1  113.9 ± 0.6  +44.1 ± 0.6